Loss of carbon monoxide: 6 computed examples (gas phase, electronic energies; products apart; closed-shell steps only; ±3 kJ/mol)

(barrier, reaction energy; kJ/mol)
- CC1=CC1C(=N)C=O → CC1=CC1[C]N.[C-]#[O+]: 256, +152
- O=CC1=NCNC1 → [C-]#[O+].[C]1CNCN1: 273, +149
- C=C=C=C(C)C(=O)CBr → C=C(C#CC)CBr.[C-]#[O+]: 317, -14
- CN1C(=O)C(Cl)(CF)C1=O → C/N=C1\OC1(Cl)CF.[C-]#[O+]: 318, +208
- CCC(OC)C(=O)SC → CCC(OC)SC.[C-]#[O+]: 332, +52
- CC(=O)ONCc1ccc(Cl)cc1 → CONCc1ccc(Cl)cc1.[C-]#[O+]: 436, +118